Easiest reactions found, calculated (electronic energies, gas phase; products apart; from a machine-learned potential, ±0.8 kcal/mol)

reactant: C=C/C(OC)=C(\C#N)C(C)C
product: COC1=CCC1(C#N)C(C)C
barrier: 42.2 kcal/mol
reaction energy: 6.1 kcal/mol

reactant: C=C/C(OC)=C(\C#N)C(C)C
product: COC1=CCN=C=C1C(C)C
barrier: 56.7 kcal/mol
reaction energy: 45.5 kcal/mol

reactant: C=C/C(OC)=C(\C#N)C(C)C
product: C=O.CC=C=C(C#N)C(C)C
barrier: 66.7 kcal/mol
reaction energy: 26.2 kcal/mol

reactant: C=C/C(OC)=C(\C#N)C(C)C
product: C=C=C(OC)C(=C=N)C(C)C
barrier: 75.8 kcal/mol
reaction energy: 43.4 kcal/mol